Easiest reactions found, calculated (gas phase, no zero-point energy; closed-shell steps only; ±0.6 kcal/mol)

Reactions of CCCC([O-])(Cc1ccccc1)OC

| product | barrier (kcal/mol) | reaction energy (kcal/mol) | kind |
|---|---|---|---|
| CC[CH-]C(O)(Cc1ccccc1)OC | 55.7 | 36.3 | [1,3] hydrogen shift |